Loss of water, calculated reaction energy and barrier (electronic energies, gas phase; products apart, ions in contact; closed-shell steps only; machine-learned potential)

(reaction energy, barrier; kJ/mol)
OCCN(F)OO>>O.[O-]/[N+](F)=C/CO  -175 ± 2  64 ± 9
CC/C(=C/O)C(C)O>>C/C=C(/C=O)CC.O  11 ± 1  132 ± 1
C[C@@](O)(S)S/C=C1\CC[C@@H]1N>>CC(=S)S/C=C1\CCC1N.O  13 ± 3  172 ± 3
C/C=C(\O)S>>CC=C=S.O  69 ± 2  186 ± 1
CC(O)(O)C[NH3+]>>CC(=O)C[NH3+].O  -8 ± 2  192 ± 2
CC(CO)C(=S)C(=O)Cl>>C=C(C)C(=S)C(=O)Cl.O  30 ± 3  229 ± 3
C/N=C1\NCC(O)N1C>>C/N=c1\[nH]ccn1C.O  46 ± 3  236 ± 3
NOC[C@@](N)(O)[C@@H](F)S>>N=C(CON)C(F)S.O  63 ± 3  254 ± 3
C=C/C(N)=C(/C)CO>>C=CC(=N)C(=C)C.O  34 ± 2  261 ± 2
C=C(B(C)P)C(F)NO>>C=C(B(C)P)C(=N)F.O  -139 ± 3  269 ± 3
CCC(O)CC(C)(C)P>>CC/C=C/C(C)(C)P.O  45 ± 3  285 ± 3
CC(C)C(C)(C)O>>CC(C)=C(C)C.O  59 ± 1  296 ± 1
CC(O)(CF)CCCO>>C=C(CF)CCCO.O  83 ± 3  309 ± 3
CC1[C@@H](O)C[C@@H]1O>>C[C@@H]1C=C[C@@H]1O.O  75 ± 1  313 ± 1
CC(O)(CF)CCCO>>C/C(=C\CCO)CF.O  76 ± 3  317 ± 3
CC/C=C/C(O)F>>C/C=C\C=C\F.O  74 ± 2  371 ± 2
CC(C)CC(C)(CO)OCS>>C=C(C)CC(C)(C)OCS.O  33 ± 3  431 ± 3